Loss of propene, calculated (gas phase, no zero-point energy; products apart; closed-shell steps only)

barrier, reaction energy in kcal/mol
C=CCOC/C=C/OC | C=CC.CO/C=C/C=O | 46.4 ± 0.4 | -4.5 ± 0.4
C=CCOC(C=C)OC(F)(F)F | C=CC.C=CC(=O)OC(F)(F)F | 44.4 ± 0.8 | -8.5 ± 0.8
C=C(C#CSC)CCC | C=C=C=CSC.C=CC | 62.9 ± 0.7 | +32.5 ± 0.6
C=CCOC/C=C\C(C)C | C=CC.CC(C)/C=C\C=O | 45.1 ± 0.4 | -1.6 ± 0.4
C=CCOC(C#N)C=C | C=CC.C=CC(=O)C#N | 41.9 ± 0.7 | +0.9 ± 0.6
CCCN(CC)C(=O)Cl | C=CC.CCNC(=O)Cl | 83.4 ± 0.6 | +18.3 ± 0.6
C=CCOC(C=C)CCl | C=CC.C=CC(=O)CCl | 46.4 ± 0.6 | -0.7 ± 0.6
C=CCOC/C=C/Br | C=CC.O=C/C=C/Br | 44.3 ± 0.6 | -0.1 ± 0.6
C=CCOC/C=C/CC | C=CC.CC/C=C/C=O | 44.1 ± 0.4 | -2.7 ± 0.4
C=CCOC(C=C)C(=O)OC | C=CC.C=CC(=O)C(=O)OC | 39.9 ± 0.5 | +1.4 ± 0.4
C=CCOC(O)C=C | C=CC.C=CC(=O)O | 43.6 ± 0.3 | -16.3 ± 0.3
C=CCOC/C=C\Oc1ccccc1 | C=CC.O=C/C=C\Oc1ccccc1 | 48.2 ± 0.6 | -1.3 ± 0.6
C=CCOC/C=C/OC(F)(F)F | C=CC.O=C/C=C/OC(F)(F)F | 44.4 ± 0.8 | -0.7 ± 0.8
C=CCOC(C=C)c1ccccc1 | C=CC.C=CC(=O)c1ccccc1 | 42.5 ± 0.5 | -3.1 ± 0.5
C=CCOC(C=C)CN | C=CC.C=CC(=O)CN | 45.7 ± 0.6 | -2.0 ± 0.6
C=CCOC/C=C/CC#N | C=CC.N#CC/C=C/C=O | 44.8 ± 0.7 | +0.7 ± 0.7
C=CCOC/C=C\O | C=CC.O=C/C=C\O | 42.8 ± 0.3 | +2.4 ± 0.3
C=CCOC(N)C=C | C=CC.C=CC(N)=O | 45.1 ± 0.6 | -16.5 ± 0.6
C=CCOC/C=C/C(F)(F)F | C=CC.O=C/C=C/C(F)(F)F | 44.8 ± 0.8 | +1.4 ± 0.8
C=CCOC/C=C\CCl | C=CC.O=C/C=C\CCl | 44.5 ± 0.6 | +0.6 ± 0.6
C=CCOC/C=C\[SiH3] | C=CC.O=C/C=C\[SiH3] | 46.0 ± 0.6 | +0.1 ± 0.6